Easiest reactions found, calculated (gas phase, electronic energies; reactants and products apart; closed-shell steps only; machine-learned potential)

reaction, barrier, reaction energy (kcal/mol)
C=C=C1C=C(Br)C(Cl)CC1=O>>C#CC1=C(O)CC(Cl)C(Br)=C1  45.7 ± 0.8  5.6 ± 0.8
C=C=C1C=C(Br)C(Cl)CC1=O>>C=C(Cl)C1=CC(Br)=CCC1=O  52.1 ± 0.8  -14.8 ± 0.8
C=C=C1C=C(Br)C(Cl)CC1=O>>C=CC1=CC(Br)=C(Cl)CC1=O  71.5 ± 0.8  -15.3 ± 0.8
C=C=C1C=C(Br)C(Cl)CC1=O>>C=C=C(C=O)/C=C(/Br)C(=C)Cl  81.8 ± 0.8  26.6 ± 0.8
CC1(C(=O)Cl)OC=NO1.CC1=C(F)NC1>>C[C@]1(C(=O)Cl)ON[C@@H]([C@]2(C)CN=C2F)O1  28.9 ± 1.1  -24.6 ± 1.1
OCSC1C=CC1>>C=C/C=C/SCO  29.4 ± 0.5  -12.0 ± 0.5
OCSC1C=CC1>>C=O.SC1C=CC1  52.1 ± 0.5  18.9 ± 0.5
OCSC1C=CC1>>C1O[C@H]2CC[C@H]2S1  56.8 ± 0.5  -17.3 ± 0.5
OCSC1C=CC1>>C=CCC=S.C=O  60.8 ± 0.5  11.3 ± 0.5
OCSC1C=CC1>>C1O[C@@H]2C[C@@H](C2)S1  64.5 ± 0.5  -9.2 ± 0.5
CC/C=N/C=O.COC12CN1O2>>CC[C@H](CO[C@@]12CN1O2)/N=C\O  45.5 ± 0.8  -20.2 ± 0.8
CC/N=N/C(=O)C=C=O>>CC/N=N/C(O)=C=C=O  56.2 ± 0.7  18.4 ± 0.6
CC/N=N/C(=O)C=C=O>>O=C=C/C(O)=N/N1CC1  56.7 ± 0.6  13.8 ± 0.6
CC/N=N/C(=O)C=C=O>>C/C=N/NC(=O)C=C=O  65.4 ± 0.6  -12.7 ± 0.6
C=C=C(SC)N1CBC1>>C=C=C(SC)[N+]12C[BH-]1C2  4.1 ± 0.6  -2.9 ± 0.6
C=C=C(SC)N1CBC1>>C=S.CC#CN1CBC1  45.7 ± 0.6  30.0 ± 0.6
C=C=C(SC)N1CBC1>>CSC1=C(C)[B-]23C[N+]12C3  47.6 ± 0.6  -21.0 ± 0.7
C[C@]1(Br)CC[C@H](Cl)CO1>>CC1(Br)CCC=CO1.Cl  59.8 ± 0.6  17.0 ± 0.6
C[C@]1(Br)CC[C@H](Cl)CO1>>CC1(Br)CC=CCO1.Cl  60.1 ± 0.6  20.4 ± 0.6
C[C@]1(Br)CC[C@H](Cl)CO1>>C[C@]1(Br)CCC[C@H](Cl)O1  64.0 ± 0.7  0.3 ± 0.6
C[C@]1(Br)CC[C@H](Cl)CO1>>C[C@]1(Br)CC[C@H](CCl)O1  64.0 ± 0.6  1.2 ± 0.6
C[C@]1(Br)CC[C@H](Cl)CO1>>Cl[C@H]1CC[C@H](CBr)OC1  65.4 ± 0.7  6.9 ± 0.6
C[C@]1(Br)CC[C@H](Cl)CO1>>C[C@]1(CBr)C[C@H](Cl)CO1  67.0 ± 0.7  7.9 ± 0.6
C[C@]1(Br)CC[C@H](Cl)CO1>>C=C(Br)CCC(Cl)CO  80.0 ± 0.6  20.6 ± 0.6
C[C@]1(Br)CC[C@H](Cl)CO1>>C/C(Br)=C/CC(Cl)CO  90.6 ± 0.6  17.5 ± 0.7
C=CC[C@H](C)O[C@@H](S)[C@@H](C)Cl>>C=CCC(C)O.CC(Cl)C=S  37.0 ± 0.8  16.6 ± 0.8
C=CC[C@H](C)O[C@@H](S)[C@@H](C)Cl>>C=CC[C@H](C)O[C@@H](S)C=C.Cl  55.9 ± 0.8  23.0 ± 0.8
C=CC[C@H](C)O[C@@H](S)[C@@H](C)Cl>>C=CCC(C)O/C=C(\C)Cl.S  62.3 ± 0.8  21.3 ± 0.8
C=CC[C@H](C)O[C@@H](S)[C@@H](C)Cl>>C=CC.C=CO[C@@H](S)[C@@H](C)Cl  65.8 ± 0.8  26.6 ± 0.8
C=CC[C@H](C)O[C@@H](S)[C@@H](C)Cl>>C=CCC(C)OC=S.CCCl  89.7 ± 0.8  11.6 ± 0.8
C=CC[C@H](C)O[C@@H](S)[C@@H](C)Cl>>C=CCCC.CC(Cl)C(=O)S  92.6 ± 2.1  0.9 ± 0.8
C=CC[C@H](C)O[C@@H](S)[C@@H](C)Cl>>C[C@@H](Cl)[C@H](S)OC1CCCC1  108.5 ± 0.8  -13.8 ± 0.8